Computed reactant, transition state and product (electronic energies, gas phase; machine-learned potential, ±0.02 eV)

C=[O+]C.O=C(O)CF → C=O.C[OH+]C(=O)CF (substitution at carbon)

Start (Å)
C -0.45 0.81 1.95
F -1.05 0.01 0.98
C 1.02 1.04 1.67
O 1.68 1.79 2.31
O 1.50 0.30 0.64
H -0.97 1.76 1.98
H -0.54 0.31 2.92
H 2.45 0.47 0.61
C -0.60 -1.62 -0.68
O -1.11 -1.10 -1.69
C -0.33 -0.16 -2.51
H 0.43 -1.40 -0.40
H -1.23 -2.31 -0.13
H -0.27 -0.62 -3.49
H 0.64 -0.00 -2.05
H -0.93 0.74 -2.53

Saddle point (Å), 1.20 eV above the start
C 0.15 1.59 1.90
F -0.71 0.60 1.51
C 1.24 1.82 0.88
O 2.16 2.55 0.99
O 1.08 1.07 -0.31
H -0.39 2.53 2.03
H 0.62 1.32 2.84
H 1.83 1.32 -0.88
C -1.46 -2.86 -1.34
O -1.10 -1.82 -1.86
C 0.05 -0.31 -0.96
H -1.19 -3.11 -0.31
H -2.07 -3.57 -1.91
H 0.61 -0.37 -1.88
H 0.27 -0.98 -0.16
H -0.87 0.25 -0.95

Product (Å), 0.89 eV from the start
C -0.16 2.13 1.51
F -1.27 1.50 1.05
C 0.90 2.22 0.45
O 1.88 2.85 0.39
O 0.59 1.38 -0.76
H -0.40 3.16 1.80
H 0.26 1.60 2.37
H 1.34 1.51 -1.37
C -0.81 -3.81 -0.73
O -0.45 -2.66 -0.58
C 0.14 -0.07 -0.73
H -0.74 -4.54 0.08
H -1.22 -4.15 -1.69
H 0.57 -0.51 -1.62
H 0.53 -0.52 0.17
H -0.94 -0.05 -0.76

Bond lengths, start to saddle to product (Å; atoms in order): O10-C11 1.47, 2.10, 2.66; O5-C11 3.66, 1.84, 1.52